Isomers by computed energy, kJ/mol (gas phase, electronic energies; best shapes found; from a machine-learned potential, ±3 kJ/mol)

| isomer | energy |
|---|---|
| C=NC1CCCC(=N)C1 | 0 |
| C=N[C@@H]1CC(=N)[C@@H](C)C1 | 14 |
| C=N[C@H]1C[C@@H]2C[C@]2(N)C1 | 72 |

| isomer | energy |
|---|---|
| CC(=O)C(=O)/N=C1\CCOS1 | 0 |
| CC(=O)C(=O)N1SC12CCO2 | 97 |
| CC(=O)/C([O-])=N/[S+]=C1/CCO1 | 130 |
| CC(=O)/C([O-])=N/[S+]=C1\CCO1 | 131 |

| isomer | energy |
|---|---|
| C=C1C[C@H](C)C(=O)[C@@H](Cl)C1 | 0 |
| C=C1C[C@H](C)C(=O)[C@H](Cl)C1 | 3 |
| C=C1CO/C(=C\C)C(Cl)C1 | 92 |

| isomer | energy |
|---|---|
| COC1(P)NCNCO1 | 0 |
| COC1(OCN)PN1C | 55 |
| C=NC(P)(OC)OCN | 65 |

| isomer | energy |
|---|---|
| OC/C=N\CCOP(O)Br | 0 |
| OCC1CCOP(Br)N1O | 104 |
| C=CC(CO)N(O)P(O)Br | 169 |
| O/C=C\CCOP(Br)NO | 184 |

| isomer | energy |
|---|---|
| CC1(N=C=S)CNCO1 | 0 |
| C/C(CNC=O)=N/C=S | 3 |
| C[C@]12CN[C@H](O1)C(S)=N2 | 35 |